Easiest reactions found, calculated (electronic energies, gas phase; relative to separate molecules; products apart, ions in contact; closed-shell steps only)

reactant: C[BH2-][S+](C)C(=O)COC(F)(F)F
product: CBSC.O=CCOC(F)(F)F
barrier: 77 ± 4 kJ/mol
reaction energy: -41 ± 4 kJ/mol

reactant: C[BH2-][S+](C)C(=O)COC(F)(F)F
product: C.CBSC(=O)COC(F)(F)F
barrier: 280 ± 4 kJ/mol
reaction energy: -80 ± 4 kJ/mol

reactant: C/C=c1\nncc\c1=C/O
product: CC=C=N/N=C\C=C=CO
barrier: 240 ± 3 kJ/mol
reaction energy: 177 ± 3 kJ/mol

reactant: C/C=c1\nncc\c1=C/O
product: C/C=C1\N=NCC=C1C=O
barrier: 288 ± 3 kJ/mol
reaction energy: -26 ± 3 kJ/mol

reactant: C/C=c1\nncc\c1=C/O
product: C[C@@H]1C2=NN=C[C@H]1/C2=C\O
barrier: 288 ± 3 kJ/mol
reaction energy: 282 ± 3 kJ/mol

reactant: C/C=c1\nncc\c1=C/O
product: C/C=C1\[N-][N+]2=CC=C1C2O
barrier: 362 ± 9 kJ/mol
reaction energy: 332 ± 9 kJ/mol

reactant: C=C(O)/N=C(\C)OC
product: C=C=O.COC(C)=N
barrier: 170 ± 2 kJ/mol
reaction energy: 61 ± 2 kJ/mol

reactant: C/C=C1/C=CO1.OCCl
product: C=O.CCC1=CC=[O+]1.[Cl-]
barrier: 191 ± 3 kJ/mol
reaction energy: 190 ± 3 kJ/mol

reactant: C/C=C1/C=CO1.OCCl
product: C/C=C1\OCC1OCCl
barrier: 239 ± 3 kJ/mol
reaction energy: -95 ± 3 kJ/mol

reactant: C/C=C1/C=CO1.OCCl
product: CC(OCCl)C1=CCO1
barrier: 256 ± 3 kJ/mol
reaction energy: -74 ± 3 kJ/mol

reactant: COC(=C(C)C)C(C)(C)CO
product: COC1C(C)(C)COC1(C)C
barrier: 317 ± 2 kJ/mol
reaction energy: -60 ± 2 kJ/mol

reactant: COC(=C(C)C)C(C)(C)CO
product: C=O.COC(=C(C)C)C(C)C
barrier: 383 ± 2 kJ/mol
reaction energy: 80 ± 2 kJ/mol

reactant: COC(=C(C)C)C(C)(C)CO
product: COC(CC(C)(C)O)=C(C)C
barrier: 384 ± 2 kJ/mol
reaction energy: -37 ± 2 kJ/mol

reactant: C=C(C)N1OC(O)C=C1S
product: C=C(C)/[N+]([O-])=C(S)/C=C\O
barrier: 143 ± 3 kJ/mol
reaction energy: 0 ± 3 kJ/mol

reactant: C=C(C)N1OC(O)C=C1S
product: CC(C)=NOC(O)C=C=S
barrier: 182 ± 3 kJ/mol
reaction energy: -1 ± 3 kJ/mol

reactant: C=C(C)N1OC(O)C=C1S
product: CC(C)=[N+]([O-])/C(S)=C\C=O
barrier: 186 ± 3 kJ/mol
reaction energy: 9 ± 3 kJ/mol

reactant: C=C(C)N1OC(O)C=C1S
product: C=C(C)n1occc1=S.O
barrier: 239 ± 3 kJ/mol
reaction energy: -32 ± 3 kJ/mol

reactant: C=C(C)N1OC(O)C=C1S
product: C#CC.OC1CC(S)=NO1
barrier: 251 ± 3 kJ/mol
reaction energy: 81 ± 3 kJ/mol

reactant: C=C(C)N1OC(O)C=C1S
product: C=CC.Oc1cc(S)no1
barrier: 263 ± 3 kJ/mol
reaction energy: -24 ± 3 kJ/mol

reactant: C=C(C)N1OC(O)C=C1S
product: CC1(C)N2OC(O)=CC21S
barrier: 276 ± 3 kJ/mol
reaction energy: 15 ± 3 kJ/mol

reactant: C=NCC(=C)C1(C#CC)CS1
product: C=C=C=C(CS)C(=C)CN=C
barrier: 226 ± 3 kJ/mol
reaction energy: 38 ± 3 kJ/mol

reactant: C=NCC(=C)C1(C#CC)CS1
product: C=NC/C(C)=C(\C#CC)C=S
barrier: 243 ± 9 kJ/mol
reaction energy: -22 ± 3 kJ/mol

reactant: C=NCC(=C)C1(C#CC)CS1
product: C=NCC(=C)C(=C=CC)C=S
barrier: 368 ± 9 kJ/mol
reaction energy: -5 ± 3 kJ/mol

reactant: C/N=C(/C=C/CS)N=N
product: CN=C=CCCS.N#N
barrier: 101 ± 3 kJ/mol
reaction energy: -187 ± 3 kJ/mol

reactant: C/N=C(/C=C/CS)N=N
product: C=NC(/C=C/CS)=N\N
barrier: 105 ± 3 kJ/mol
reaction energy: -35 ± 3 kJ/mol

reactant: C/N=C(/C=C/CS)N=N
product: C=N[C-](/C=C/CS)[NH+]=N
barrier: 168 ± 3 kJ/mol
reaction energy: 50 ± 3 kJ/mol